[1,3] hydrogen shift, calculated (gas phase, no zero-point energy; closed-shell steps only; ±0.6 kcal/mol)

(barrier, reaction energy; kcal/mol)
CCO/C(C)=C(\N)S>>CCO/C(C)=C(\[NH-])[SH2+]  73.2  +69.0
C[C@@H](O)[C@H](N)S>>C[C@@H](O)[C@H]([NH3+])[S-]  28.6  +16.5
N#C[C@@H]1OC[C@H](Cl)C1=N>>N#CC1OCC(Cl)=C1N  78.7  -1.9
CC(O)=C=C(O)CCl>>C/C(O)=C\C(=O)CCl  39.9  -27.6
CC1=NC[C@@H](C)S[C@@]1(C)Cl>>C=C1NC[C@@H](C)S[C@@]1(C)Cl  65.9  +5.9
C#C[SiH2]C(=O)CF>>C#C/[SiH]=C(/O)CF  60.4  +24.7
O=C1C(CCl)=NN1F>>O=C1/C(=C\Cl)NN1F  73.1  +2.6
CNOCC=O>>CNO/C=C/O  71.3  +10.2
SSN1CCCC1>>[S-]S[NH+]1CCCC1  31.3  +17.0
CCC(C)(S)C=C=NC>>CCC(C)([S-])CC#[N+]C  44.4  +34.5